Calculated reaction energies (electronic energies, gas phase; products apart; closed-shell steps only)

C=NOSOC(C)(C)F
1. C=NOSOC(=C)C.F; energy change 0.96 ± 0.03 eV  (loss of hydrogen fluoride)
2. C=NOSF.CC(C)=O; energy change 0.65 ± 0.03 eV  (loss of acetone)
3. C=C(C)F.C=NOSO; energy change 1.03 ± 0.03 eV
CSC1(CF)OC/C1=C(/C)S
1. C=S.CC(S)C1=C(CF)OC1; energy change 1.55 ± 0.03 eV
2. CC(=S)C1=C(CF)OC1.CS; energy change 0.91 ± 0.03 eV  (loss of methanethiol)
3. CSC(=C\F)/C(CO)=C(\C)S; energy change -0.29 ± 0.03 eV
C=C1C[C@H](Cl)[C@@]1(C)CS
1. C=S.CC1=C(C)C(Cl)C1; energy change 1.10 ± 0.03 eV
CCOC(S)=C=N
1. CCO.N=C=C=S; energy change 1.06 ± 0.09 eV  (loss of ethanol)
2. C=C.N=CC(=O)S; energy change -0.52 ± 0.02 eV  (loss of ethylene)
3. CCOC(=S)C=N; energy change -1.27 ± 0.02 eV  ([1,3] hydrogen shift)
4. CC=O.NC#CS; energy change 0.48 ± 0.02 eV  (loss of acetaldehyde)
5. CCOC1(S)C=N1; energy change 0.41 ± 0.02 eV